Isomers by computed energy, kcal/mol (gas phase, electronic energies; best shapes found; from a machine-learned potential, ±0.6 kcal/mol)

C[C@@]12CSC[C@]1(C)S2 < CC1=CSCC1(C)S < CC/C(S)=C(/C)C=S < CS/C=C(/C)C(C)=S < C/C(C=S)=C(\C)CS < [CH2-][S+]1C=C(C)C1(C)S
0, 2, 16, 18, 19, 64

CC/C(C=O)=C/NC < CCC(C=O)/C=N/C < CCC(/C=N/C)=C\O < C=N[C@@H]1[C@@H](O)[C@@H]1CC
0, 8, 12, 27